Partners for CC#CCC(=O)O: lowest calculated barriers found (electronic energies, gas phase; reactants and products apart; closed-shell steps only; from a machine-learned potential, ±3 kJ/mol)

methylborane: CB/C(=C/C)CC(=O)O, barrier -12 kJ/mol, ΔE -208 kJ/mol
ozone: CC1=C(CC(=O)O)OOO1, barrier 29 kJ/mol, ΔE -269 kJ/mol
nitrone: CC1=C(CC(=O)O)CN(C)O1, barrier 53 kJ/mol, ΔE -204 kJ/mol
hydroxyborane: CC#CCC(O)OBO, barrier 63 kJ/mol, ΔE -161 kJ/mol
formonitrile oxide: Cc1cnoc1CC(=O)O, barrier 63 kJ/mol, ΔE -330 kJ/mol
phosphaethene: C=C=C(CP)CC(=O)O, barrier 80 kJ/mol, ΔE -101 kJ/mol
formic acid: C/C(=C\CC(=O)O)OC=O, barrier 130 kJ/mol, ΔE -107 kJ/mol
hydrogen bromide: C/C(Br)=C\CC(=O)O, barrier 131 kJ/mol, ΔE -128 kJ/mol
hydrogen chloride: CC#CCC(=O)Cl.O, barrier 137 kJ/mol, ΔE 37 kJ/mol
1,3-butadiene: C=CC(C)C(C)=C=CC(=O)O, barrier 143 kJ/mol, ΔE -103 kJ/mol
trimethylamine: CC#CCC(=O)N(C)C.CO, barrier 371 kJ/mol, ΔE 18 kJ/mol